Addition: 11 computed examples (electronic energies, gas phase; relative to separate molecules; closed-shell steps only; machine-learned potential)

(reaction energy, barrier; kcal/mol)
- C#C/N=C(/C)F.C=CB1OC1N → C=C(C=C=N[C@H](C)F)B1O[C@H]1N: -34.9 ± 0.8, 52.6 ± 0.9
- F/C(Br)=C/S.Oc1cnon1 → OC1=NON[C@H]1[C@](F)(Br)C=S: 5.7 ± 0.8, 30.8 ± 0.8
- FC(CP)CS.ON=C=S → ON(C=S)SCC(F)CP: -15.0 ± 0.7, 37.2 ± 2.1
- C/C=C\Cl.CC1SCSS1 → C[C@H](CCl)[C@]1(C)SCSS1: -23.1 ± 0.7, 81.7 ± 0.7
- FC1CC=C1Cl.NC(=S)N=O → N[C@](S)(N=O)[C@@]1(Cl)C=C[C@H]1F: -7.6 ± 0.8, 31.8 ± 0.8
- BrC1CCC1.S=C=C=CCCl → S=C=CC(CCl)C1(Br)CCC1: -36.5 ± 0.8, 66.9 ± 0.8
- NN=C=C=O.[C-]#[N+]C(=P)C#C → [C-]#[N+]/C(C#C)=P/C(C=O)=N/N: -49.6 ± 0.8, 37.9 ± 0.8
- ClNC1CO1.O=C1CCC1=S → O=C1CCC1([S-])[NH+](Cl)C1CO1: 5.2 ± 0.8, 8.3 ± 0.8
- CSCCC=N.N=C1C=NCO1 → CSCCCNC1N=COC1=N: -16.6 ± 0.8, 32.8 ± 0.8
- N#C/C(F)=C/S.NC(O)=C=C=O → N#C[C@](F)(C=S)C(=C=O)[C@H](N)O: -5.7 ± 0.8, 42.5 ± 0.9
- C=CCC1NS1.CP/C=C1\CO1 → CP[C@H](C/C=C/[C@@H]1NS1)[C@@H]1CO1: -29.7 ± 0.8, 40.2 ± 0.9